Calculated reactions (electronic energies, gas phase; ±0.02 eV)

Start: C=C(O)NCNC
1. C=C([O-])[NH2+]CNC; Ea = 1.68 eV
2. C=NC.CC(=N)O; Ea = 1.69 eV
3. CNCNC(C)=O; Ea = 1.86 eV
4. CNC/N=C(/C)O; Ea = 2.59 eV
5. C=C=NCNC.O; Ea = 2.86 eV